Reactions found by calculation (gas phase, no zero-point energy; reactants and products apart; machine-learned potential)

reactant: C1[C@@H]2SN[C@H:3]12.FC1=[CH:1]C[N:2]=N1
product: FC1=N[NH:2]C[C@H:1]1[C@@:3]12C[C@@H]1SN2
bonds: broken C3–H4; formed C1–C3, N2–H4
barrier: 204 ± 3 kJ/mol
reaction energy: -127 ± 3 kJ/mol

reactant: C1[C@H]2NS[C@@H:3]12.FC1=[CH:1]C[N:2]=N1
product: FC1=N[NH:2]C[C@H:1]1[C@:3]12C[C@H]1NS2
bonds: broken C3–H4; formed C1–C3, N2–H4
barrier: 210 ± 3 kJ/mol
reaction energy: -122 ± 3 kJ/mol

reactant: C1[C@H]2NS[C@@H:3]12.FC1=[CH:1]C[N:2]=N1
product: FC1=N[N:2]([C@:3]23C[C@H]2NS3)C[CH2:1]1
bonds: broken C3–H4; formed C1–H4, N2–C3
barrier: 216 ± 3 kJ/mol
reaction energy: -120 ± 3 kJ/mol

reactant: FC1=[CH:1]C[N:2]=N1.N1S[C@@H]2[C@H]1[CH2:3]2
product: FC1=N[NH:2]C[C@@H:1]1[C@@H:3]1[C@@H]2SN[C@@H]21
bonds: broken C3–H4; formed C1–C3, N2–H4
barrier: 239 ± 3 kJ/mol
reaction energy: -111 ± 3 kJ/mol

reactant: FC1=[CH:1]C[N:2]=N1.N1S[C@@H]2[C@H]1[CH2:3]2
product: FC1=N[N:2]([C@H:3]2[C@@H]3SN[C@@H]32)C[CH2:1]1
bonds: broken C3–H4; formed C1–H4, N2–C3
barrier: 243 ± 3 kJ/mol
reaction energy: -96 ± 3 kJ/mol

reactant: C=C1[C@@H:1]2[S:2][S:3][C@:4]12C(Cl)=[S:5]
product: C=C([CH:1]=[S:2])[C:4]1=C(Cl)[S:5][S:3]1
bonds: broken C1–C4, S2–S3; formed S3–S5
barrier: 21 ± 3 kJ/mol
reaction energy: -122 ± 3 kJ/mol

reactant: CC(P)[CH:3]=[O:4].O/[CH:1]=N/[CH2:2]O
product: C[C@@H](P)[CH2:3][O:4][C@H:1](O)/N=[CH:2]\O
bonds: broken C2–H5; formed C1–O4, H5–C3
barrier: 159 ± 3 kJ/mol
reaction energy: -58 ± 3 kJ/mol

reactant: C[CH:2](P)[CH:3]=O.O/C=N/C[OH:1]
product: C[CH2:2]P.O=[CH:3][O:1]C/N=C/O
bonds: broken O1–H4, C2–C3; formed O1–C3, H4–C2
barrier: 296 ± 3 kJ/mol
reaction energy: -39 ± 3 kJ/mol

reactant: C/C(N=[NH:1])=C(\N(C)N)[CH3:2]
product: C/C(=N/[NH2:1])C(N(C)N)=[CH2:2]
bonds: broken C2–H3; formed N1–H3
barrier: 199 ± 3 kJ/mol
reaction energy: -22 ± 3 kJ/mol

reactant: C/C(=C(\N=N)[CH3:1])[N:2](C)[NH2:3]
product: C/C(C(N=N)=[CH2:1])=[N:2]\C.[NH3:3]
bonds: broken C1–H4, N2–N3; formed N3–H4
barrier: 221 ± 9 kJ/mol
reaction energy: -20 ± 3 kJ/mol

reactant: C/C(N(C)N)=[C:2](/[CH3:1])[N:3]=[NH:4]
product: C/C(N(C)N)=[CH:2]\[CH3:1].[N:3]#[N:4]
bonds: broken C1–H5, C2–N3, N4–H6; formed C1–H6, C2–H5
barrier: 357 ± 3 kJ/mol
reaction energy: -206 ± 3 kJ/mol

reactant: CN(/[C:2](C)=[C:1](\C)N=N)[NH2:3]
product: CN1[C@@:2](C)([C@H:1](C)N=N)[NH:3]1
bonds: broken N3–H4; formed C1–H4, C2–N3
barrier: 391 ± 3 kJ/mol
reaction energy: +29 ± 3 kJ/mol